Computed reactions, easiest found (electronic energies, gas phase; products in contact; ±0.7 kcal/mol)

reaction, barrier, reaction energy (kcal/mol)
O=C(C[O-])COC(F)(F)F >> O=C1COC1.[O-]C(F)(F)F  12  -15
O=C(C[O-])COC(F)(F)F >> [O-]/C(=C\OC(F)(F)F)CO  13  -13
O=C(C[O-])COC(F)(F)F >> [CH2-]OC(=O)COC(F)(F)F  32  22
O=C(C[O-])COC(F)(F)F >> [O-]/C(=C/O)COC(F)(F)F  43  1
O=C(C[O-])COC(F)(F)F >> OC1([CH-]OC(F)(F)F)CO1  53  36
O=C(C[O-])COC(F)(F)F >> C=C(O)C=O.[O-]C(F)(F)F  62  -44
N#Cc1ccc(C([O-])C(=O)CCCl)cc1 >> N#Cc1ccc(C(O)/C([O-])=C/CCl)cc1  16  -9
N#Cc1ccc(C([O-])C(=O)CCCl)cc1 >> N#Cc1c[c-]c(C(O)C(=O)CCCl)cc1  21  20
N#Cc1ccc(C([O-])C(=O)CCCl)cc1 >> N#Cc1ccc(C([O-])(C=O)CCCl)cc1  21  1
N#Cc1ccc(C([O-])C(=O)CCCl)cc1 >> N#Cc1ccc(/C(O)=C(\[O-])CCCl)cc1  40  -9
O=C(C[O-])Cc1cccs1 >> O=C(CO)Cc1[c-]ccs1  10  9
O=C(C[O-])Cc1cccs1 >> [O-]/C(=C\c1cccs1)CO  11  -22
O=C(C[O-])Cc1cccs1 >> O=C1COC2[CH-]C=C(C1)S2  42  30
O=C(C[O-])Cc1cccs1 >> O=C1COC1.[c-]1cccs1  63  50
N#CCCC(=O)C([O-])CCl >> N#C[CH-]CC(=O)C(O)CCl  11  7
N#CCCC(=O)C([O-])CCl >> N#CC/C=C(\[O-])C(O)CCl  20  -9
N#CCCC(=O)C([O-])CCl >> N#CC/C=C(/[O-])C(O)CCl  20  -5
N#CCCC(=O)C([O-])CCl >> N#CCCC([O-])(C=O)CCl  26  2
N#CCCC(=O)C([O-])CCl >> N#CCCC(=O)C(O)[CH-]Cl  43  26
N#CCCC(=O)C([O-])CCl >> C=C(O)C(=O)CCC#N.[Cl-]  48  -33
N#CCCC(=O)C([O-])CCl >> O=C1COC1CCl.[CH2-]C#N  62  54
O=C(CO)C([O-])C(F)(F)F >> [O-]/C(=C\O)C(O)C(F)(F)F  26  -1
O=C(CO)C([O-])C(F)(F)F >> [O-]/C(CO)=C(/O)C(F)(F)F  48  3
O=C(CO)C([O-])C(F)(F)F >> O=CC(F)(F)F.O=[C-]CO  55  47
O=C(CO)C([O-])C(F)(F)F >> F.O=C(CO)C([O-])=C(F)F  67  12
O=C(CO)C([O-])C(F)(F)F >> [O-]/C(=C(/O)CO)C(F)(F)F  75  7
O=C(CO)C([O-])C(F)(F)F >> O=[C-]C(OCO)C(F)(F)F  76  37
CC(=O)C([O-])c1ccncc1 >> CC(=O)OC=C1C=C[N-]C=C1  13  1
CC(=O)C([O-])c1ccncc1 >> C=C([O-])C(O)c1ccncc1  17  -5
CC(=O)C([O-])c1ccncc1 >> CC([O-])(C=O)c1ccncc1  19  2
CC(=O)C([O-])c1ccncc1 >> CC(=O)C(O)C1=C=C[N-]C=C1  19  17
CC(=O)C([O-])c1ccncc1 >> C/C([O-])=C(\O)c1ccncc1  39  -9